Computed reactions, easiest found (electronic energies, gas phase; reactants and products apart; closed-shell steps only)

Reactions of C=CC1=C(C)[C@@H](O)[C@H](BC)C1

| product | barrier (kJ/mol) | reaction energy (kJ/mol) |
|---|---|---|
| CB[C@@H]1CC2=CC[C@@]2(C)[C@H]1O | 233 ± 3 | 100 ± 3 |
| C=C[C@]1(/C(C)=C/O)C[C@H]1BC | 248 ± 9 | 93 ± 3 |
| C=C[C@]12C[C@@H](BC)[C@H](O)[C@H]1C2 | 302 ± 3 | 75 ± 3 |
| C=C/C(=C\C)CC(BC)C=O | 361 ± 3 | 37 ± 3 |

Reactions of N=COC1=NCN(O)C1

| product | barrier (kJ/mol) | reaction energy (kJ/mol) |
|---|---|---|
| N=COC1=NC=NC1.O | 247 ± 3 | -129 ± 3 |
| C/N=C(\CN=O)OC=N | 429 ± 3 | 100 ± 3 |

Reactions of C/C(=N\C(C)O)C(C)C

| product | barrier (kJ/mol) | reaction energy (kJ/mol) |
|---|---|---|
| CC(=N)C(C)C.CC=O | 173 ± 3 | 52 ± 3 |
| C=C(/N=C/C)C(C)C.O | 228 ± 3 | 63 ± 3 |
| C=C(/N=C\C)C(C)C.O | 245 ± 3 | 73 ± 3 |
| CC(C)=C(C)NC(C)O | 288 ± 3 | 14 ± 3 |
| C.C=C(/N=C/O)C(C)C | 297 ± 3 | 51 ± 3 |
| C.C=C(/N=C\O)C(C)C | 333 ± 3 | 56 ± 3 |

Reactions of COCC(CN)OC(C)=O

| product | barrier (kJ/mol) | reaction energy (kJ/mol) |
|---|---|---|
| COC[C@@H]1CN[C@@](C)(O)O1 | 186 ± 3 | 28 ± 3 |
| CC(=O)O.CO/C=C\CN | 229 ± 3 | 61 ± 3 |
| COC[C-](C[NH3+])OC(C)=O | 263 ± 3 | 226 ± 3 |
| C=C(O)OC(CN)COC | 312 ± 3 | 120 ± 3 |
| C=C=O.COCC(O)CN | 318 ± 3 | 157 ± 3 |
| C.COCC1CNC(=O)O1 | 362 ± 3 | -9 ± 3 |

Reactions of BN(N)/C(=N\C)C(C)(F)CC

| product | barrier (kJ/mol) | reaction energy (kJ/mol) |
|---|---|---|
| [BH2-]=N[NH2+]/C(=N\C)C(C)(F)CC | 229 ± 3 | 134 ± 3 |
| BN(N)/C(=N\C)C(=C)CC.F | 234 ± 3 | 61 ± 3 |
| BN(N)C(=N\C)/C(C)=C\C.F | 243 ± 3 | 70 ± 3 |

Reactions of C=C(C)NC=N.C=C(S)NCC

| product | barrier (kJ/mol) | reaction energy (kJ/mol) |
|---|---|---|
| CCNC(=S)CCC(C)NC=N | 117 ± 4 | -192 ± 4 |
| C=C(C)NC=N.CC/N=C(/C)S | 125 ± 4 | -34 ± 4 |